Lowest calculated barriers found (gas phase, no zero-point energy; relative to separate molecules; ±0.8 kcal/mol)

C=Cc1ccc(C#N)cc1.CO

| product | barrier (kcal/mol) | reaction energy (kcal/mol) | kind |
|---|---|---|---|
| COCCc1ccc(C#N)cc1 | 50.7 | -15.2 | addition |